Lowest calculated barriers found (gas phase, electronic energies; products apart; closed-shell steps only; from a machine-learned potential)

NC1CCCSC1=O

| product | barrier (kcal/mol) | reaction energy (kcal/mol) | kind |
|---|---|---|---|
| O[C@@]12N[C@@H]1CCCS2 | 63.6 ± 0.6 | 28.0 ± 0.6 |  |
| NC1CCCS1.[C-]#[O+] | 66.8 ± 0.6 | 9.5 ± 0.6 | loss of carbon monoxide |
| NC(C=O)CCC=S | 67.7 ± 0.6 | 28.1 ± 0.6 |  |
| C=CCC(N)C(O)=S | 70.0 ± 0.6 | 19.1 ± 0.6 |  |
| C=CCC(N)C(=O)S | 78.9 ± 2.1 | 18.1 ± 0.6 |  |
| CCCSC(=O)C=N | 111.4 ± 0.6 | 14.4 ± 0.6 |  |


CO[C@@H](C)C[C@@H](C)CCO

| product | barrier (kcal/mol) | reaction energy (kcal/mol) | kind |
|---|---|---|---|
| C=CCC(C)CCO.CO | 68.5 ± 0.4 | 20.5 ± 0.4 | loss of methanol |
| C=O.CCCC(C)CCO | 91.4 ± 2.0 | 12.0 ± 0.4 | loss of formaldehyde |
| C=O.COC(C)CC(C)C | 91.8 ± 0.4 | 17.5 ± 0.4 | loss of formaldehyde |


CC1CC=C=C(F)N1

| product | barrier (kcal/mol) | reaction energy (kcal/mol) | kind |
|---|---|---|---|
| C#CC(=N)F.C=CC | 42.5 ± 0.6 | 12.7 ± 0.6 | retro-[4+2] cycloaddition |
| C=CC#CF.CC=N | 46.6 ± 0.6 | 32.8 ± 0.6 | retro-[4+2] cycloaddition |
| CC1CC=C=C=N1.F | 64.6 ± 0.6 | 35.6 ± 0.6 | loss of hydrogen fluoride |
| C[C@@H]1CC=C2[C@H](F)N21 | 68.9 ± 0.6 | 10.7 ± 0.6 |  |
| CC1CC=CC(F)=N1 | 75.4 ± 0.6 | -47.5 ± 0.6 | [1,3] hydrogen shift |
| C.FC1=C=CCC=N1 | 95.3 ± 0.6 | 25.3 ± 0.6 | loss of methane |


CC1=NSCCC1(C)C

| product | barrier (kcal/mol) | reaction energy (kcal/mol) | kind |
|---|---|---|---|
| CC(=N)C(C)(C)CC=S | 62.5 ± 2.1 | 11.3 ± 0.6 |  |
| C=CC(C)(C)C(C)N=S | 84.7 ± 2.1 | 41.0 ± 2.1 |  |